Calculated relative energies of isomers, kJ/mol (electronic energies, gas phase; best shapes found; from a machine-learned potential, ±2 kJ/mol)

C=C(F)C(=O)NC < C=C(F)/C(O)=N\C < CN1C(=O)C1(C)F < C=[NH+][C-](O)C(=C)F
0, 72, 121, 214